Lowest calculated barriers found (gas phase, no zero-point energy; reactants and products apart)

COC(O)OF.Cc1nc(=O)os1

| product | reaction energy (kJ/mol) | barrier (kJ/mol) |
|---|---|---|
| CO[C@H](OF)O[C@]1(C)NC(=O)OS1 | -17 ± 4 | 161 ± 4 |
| CO[C@H](OF)O[C@@]1(O)N=C(C)SO1 | 21 ± 4 | 162 ± 4 |

C=NCOCS.CSC(C)(F)S

| product | reaction energy (kJ/mol) | barrier (kJ/mol) |
|---|---|---|
| CSC(C)(F)SCNCOCS | -79 ± 4 | 110 ± 4 |

C=CNC(=O)Nc1ccccc1

| product | reaction energy (kJ/mol) | barrier (kJ/mol) |
|---|---|---|
| C=CN=C=O.Nc1ccccc1 | 96 ± 4 | 210 ± 4 |
| C/C=N/C(=O)Nc1ccccc1 | -10 ± 4 | 281 ± 4 |
| C1=NC(Nc2ccccc2)OC1 | 86 ± 4 | 411 ± 9 |

C=C1C([C@H](C)O)=C[C@H]1N

| product | reaction energy (kJ/mol) | barrier (kJ/mol) |
|---|---|---|
| C=C=C(/C=C/N)C(C)O | 2 ± 3 | 130 ± 3 |
| C=C=C(/C=C\N)C(C)O | -6 ± 3 | 199 ± 3 |
| C=C(C=N)C(=C)C(C)O | -47 ± 3 | 264 ± 9 |
| C[C@H](O)[C@]12C=C(N)[C@H]1C2 | 50 ± 3 | 307 ± 3 |
| C=C1C(N)=C/C1=C/C.O | 24 ± 3 | 343 ± 3 |

NC(N)=O

| product | reaction energy (kJ/mol) | barrier (kJ/mol) |
|---|---|---|
| N=C(N)O | 62 ± 1 | 198 ± 1 |
| N.N=C=O | 84 ± 1 | 217 ± 1 |

Oc1nnc(O)[nH]1.PSCS

| product | reaction energy (kJ/mol) | barrier (kJ/mol) |
|---|---|---|
| O=c1[nH]nc(O)[nH]1.PSCS | -57 ± 3 | 28 ± 3 |

C=COC(C)S[SiH2]O

| product | reaction energy (kJ/mol) | barrier (kJ/mol) |
|---|---|---|
| C=CO[SiH2]O.CC=S | 32 ± 2 | 126 ± 2 |
| CC=S.O=CC[SiH2]O | 92 ± 2 | 174 ± 2 |
| C=CS[SiH2]O.CC=O | 43 ± 2 | 205 ± 2 |
| C[C@H]1O[C@@H](C)S[Si@H]1O | -100 ± 2 | 210 ± 2 |
| C[C@H]1O[C@@H](C)S[Si@@H]1O | -97 ± 2 | 228 ± 2 |
| C=CO.C=CS[SiH2]O | 82 ± 2 | 286 ± 2 |
| CC1OCCO[SiH2]S1 | -22 ± 2 | 305 ± 2 |

NC(=O)NC(N)=O

| product | reaction energy (kJ/mol) | barrier (kJ/mol) |
|---|---|---|
| NC(=O)/N=C(\N)O | 41 ± 2 | 168 ± 2 |
| N=C(N)OC(N)=O | 99 ± 2 | 227 ± 2 |
| N.NC(=O)N=C=O | 114 ± 2 | 240 ± 2 |
| N=C(O)NC(N)=O | 74 ± 2 | 246 ± 2 |

CC(=O)C1OO1.CCN1SC(N)=C1C

| product | reaction energy (kJ/mol) | barrier (kJ/mol) |
|---|---|---|
| CC(=O)C=O.CCN1C2(C)C(N)=S12=O | -259 ± 4 | 7 ± 4 |

CSC(C)(C=C=C=S)CO

| product | reaction energy (kJ/mol) | barrier (kJ/mol) |
|---|---|---|
| C=O.CS/C(C)=C/C=C=S | 42 ± 3 | 177 ± 3 |
| C=O.CS/C(C)=C\C=C=S | 36 ± 3 | 182 ± 3 |
| CSC1(C)C=C(C=S)OC1 | -98 ± 3 | 270 ± 9 |
| C#CC=S.C=C(CO)SC | 138 ± 3 | 278 ± 3 |
| CSC1(C)COC2=C(C1)S2 | 92 ± 3 | 305 ± 3 |
| CSC1(C)CC#CSOC1 | 106 ± 3 | 330 ± 3 |
| C=O.CSC(C)C=C=C=S | 90 ± 3 | 411 ± 3 |

C=CCBC=O.S=C1N=CCN1

| product | reaction energy (kJ/mol) | barrier (kJ/mol) |
|---|---|---|
| O=CBC[C@H]1C[C@@H]2CNC(=N2)S1 | 52 ± 4 | 155 ± 4 |
| O=CBC[C@H]1CSC2=N[C@@H]1CN2 | 60 ± 4 | 159 ± 4 |
| O=CBC[C@H]1CSC2=N[C@H]1CN2 | 61 ± 4 | 166 ± 4 |

C[C@H]1N[C@@H]1C(O)=S

| product | reaction energy (kJ/mol) | barrier (kJ/mol) |
|---|---|---|
| C[C@H]1N[C@@H]1C(=O)S | -12 ± 2 | 134 ± 2 |
| C/C=[NH+]/C=C(/O)[S-] | 3 ± 2 | 153 ± 2 |
| C/C=[NH+]\C=C(/O)[S-] | 12 ± 2 | 165 ± 2 |
| C/C=[NH+]/C=C(\O)[S-] | 22 ± 2 | 170 ± 2 |
| CC(=N)/C=C(/O)S | -29 ± 2 | 233 ± 9 |
| CC1N/C1=C(\O)S | 119 ± 2 | 292 ± 2 |
| C=CC(N)C(O)=S | -21 ± 2 | 309 ± 2 |
| CC1NC1=C=S.O | 188 ± 2 | 389 ± 2 |